Calculated relative energies of isomers, kJ/mol (electronic energies, gas phase; best shapes found)

CC#C[C@]1(N)OC[C@H](CC)O1  0
CC#CC(=N)OC(CC)CO  1 ± 3
CC#CC(=N)OCC(O)CC  6 ± 3
CC=C=C(N)OC(C=O)CC  41 ± 3

---

FCNC1=C[SiH2]OC1  0
FCNC1=CO[SiH2]C1  20 ± 2
O=C/C(=C\[SiH3])NCF  146 ± 2
O=C/C(C[SiH3])=N\CF  177 ± 2
O/C=C(\C=[SiH2])NCF  271 ± 2
O[C@H]1/C(=N/CF)[C@@H]1[SiH3]  292 ± 2

---

C[C@H]1CN(C)[C@@H](C)O1  0
C=COC(C)CNC  77 ± 2
CC1CN(C)C[CH-][OH+]1  362 ± 2

---

C=C/C=C(\[SiH3])C=C  0
C=CC1CC=C1[SiH3]  52 ± 2
[SiH3][C@]12C=C[C@H]1CC2  79 ± 2
C[C@H]1[C@H]2C=C[C@@]12[SiH3]  114 ± 2
C/C=C\CC=C=[SiH2]  134 ± 2

---

C=C1[C@H]([SiH3])[C@]1(C)C=O  0
C#C[C@H]([SiH3])[C@@H](C)C=O  6 ± 2
C#CC([SiH3])/C(C)=C\O  25 ± 2

---

CCS/C(CC)=C1\CO1  0
CCSC1=C(CO)C1C  35 ± 3
CCS[C@H]1[C@@H](C)[C@@]12CO2  37 ± 3

---

C=C=NCC1CB(CO)S1  0
OCB1CC2CC1=NCS2  20 ± 3
C=NC(=C)B(CO)CC=S  64 ± 3

---

CCc1nccn1C#N  0
C=CC1=NCCN1C#N  72 ± 3
C/C=C1\N=CCN1C#N  74 ± 3
C/C=C1\[N-]CC=[N+]1C#N  286 ± 9

---

C=C(C=O)NPN  0
C[C@]12NPN[C@H]1O2  49 ± 2
CC1(C=O)NPN1  70 ± 2

---

C=C1OC/C(=N\C)C1C  0
C/N=C1\COC=CC1C  9 ± 3
C#CC(C)/C(CO)=N/C  118 ± 3